Loss of water, calculated (electronic energies, gas phase; closed-shell steps only; machine-learned potential)

barrier in kcal/mol
C[C@H](/C(=C\Cl)ON)[C@](C)(O)S | CC(=S)C(C)/C(=C\Cl)ON.O | 40.3 ± 0.8
CC1=CNC(O)O1 | Cc1cnco1.O | 42.8 ± 0.5
O=C(O)COS(=O)(=O)O | O.O=C1COS(=O)(=O)O1 | 45.2 ± 0.6
C=N/C(=C/N=O)C(O)O | C=N/C(C=O)=C/N=O.O | 50.3 ± 0.6
CB(S)C(C(C)C)N(C)O | C/N=C(\B(C)S)C(C)C.O | 59.5 ± 0.8
CN(O)C/C(F)=C\CS | C/N=C/C(F)=C\CS.O | 61.8 ± 0.6
CON(C#N)C(C)NO | CON(C#N)C(C)=N.O | 63.0 ± 0.6
CC[C@H]([SiH2]SN)[C@@H](C)O | C/C=C(/CC)[SiH2]SN.O | 63.6 ± 0.7
CC(O)(CN)[SiH2]CO | C=C(CN)[SiH2]CO.O | 64.1 ± 0.6
C/N=N/CC(C)O | C/C=C/N=N/C.O | 65.9 ± 0.5
CN[C@]1(O)C[C@@]1(Cl)OC | C/N=C1\CC1(Cl)OC.O | 67.0 ± 0.7
CN[C@]1(O)C[C@@]1(Cl)OC | C/N=C1/CC1(Cl)OC.O | 70.5 ± 0.6
C[C@H](/C(=C\Cl)ON)[C@](C)(O)S | C/C(S)=C(C)/C(=C\Cl)ON.O | 71.3 ± 0.8
C[C@H]([SiH3])[C@@H](CO)C(O)O | CC([SiH3])/C(=C\O)CO.O | 72.2 ± 0.6
C[C@H]([C@H](O)S)[C@H](O)CCl | C/C(=C/CCl)C(O)S.O | 73.8 ± 0.6
C[C@H]1O[C@]12C[C@@]2(C)O | CC1=C[C@]12O[C@@H]2C.O | 73.8 ± 0.3
C[C@H]([SiH3])[C@@H](CO)C(O)O | C=C(C(O)O)C(C)[SiH3].O | 74.9 ± 0.6
CN(O)CC1C=CCS1 | C/N=C/C1C=CCS1.O | 75.0 ± 0.6
C=C[C@H](O)[C@H](C)OC(=C)Cl | C=C/C=C(\C)OC(=C)Cl.O | 75.8 ± 0.7
C[C@H]1[C@H](C[SiH3])[C@]1(C)O | CC1=C(C)C1C[SiH3].O | 82.2 ± 0.6
CC(C)COS(=O)(=O)O | CC1COS(=O)(=O)C1.O | 99.2 ± 0.7